Calculated relative energies of isomers, kcal/mol (gas phase, no zero-point energy; best shapes found; ±0.6 kcal/mol)

| isomer | energy |
|---|---|
| O=C1CC(CO)C(=O)O1 | 0.0 |
| O=C(O)CC1COC1=O | 7.6 |
| O=C1C[C@@H]2CO[C@]2(O)O1 | 19.5 |
| O=C=C(CO)CC(=O)O | 25.7 |

| isomer | energy |
|---|---|
| F[C@@H]1CO[C@@H](F)C(=S)O1 | 0.0 |
| FC(=S)[C@@H]1OC[C@@H](F)O1 | 3.3 |
| F/C(S)=C1\OCC(F)O1 | 11.7 |
| O=CC(F)O/C=C(/F)S | 22.2 |
| FC1=COCC(F)OS1 | 29.1 |